Easiest reactions found, calculated (gas phase, electronic energies; products apart; closed-shell steps only; ±0.6 kcal/mol)

{
 "reactant": "C1=C[C@@H]2CC[C@@H]2CN=1",
 "reactions_kcal_mol": [
  {
   "product": "C=CCC/C=C/C#N",
   "reaction_energy": -41.1,
   "barrier": 20.5
  }
 ]
}

* * *

{
 "reactant": "BC(C)=C=C=C(C)CN",
 "reactions_kcal_mol": [
  {
   "product": "B[C@@H](C)C#C[C@]1(C)CN1",
   "reaction_energy": 15.3,
   "barrier": 59.9
  },
  {
   "product": "BC(C)=C=CC1(C)CN1",
   "reaction_energy": 4.6,
   "barrier": 61.7
  },
  {
   "product": "BC(C)=C=C=CC.C=N",
   "reaction_energy": 25.8,
   "barrier": 104.7
  }
 ]
}